Calculated reaction energies (electronic energies, gas phase; products apart; closed-shell steps only; ±0.6 kcal/mol)

# CCO/C(=N/C)C(C)C
* C=C.CNC(=O)C(C)C, energy change 3 kcal/mol
* C/N=C(/O)C(C)C.C=C, energy change 17 kcal/mol


# CC1CC=CC1(N)N
* CC1C=CC=C1N.N, energy change 11 kcal/mol
* CC1CC=CC1=N.N, energy change 7 kcal/mol
* CC1=C(N)C=CC1.N, energy change 10 kcal/mol
* C[C@@H]1CC=[C-][C@@]1(N)[NH3+], energy change 68 kcal/mol
* C=CCC(C)C(=N)N, energy change 4 kcal/mol
* NC1(N)[C@@H]2CC[C@H]1C2, energy change 12 kcal/mol
* C[C@@H]1CC[C@H]2N[C@@]12N, energy change 12 kcal/mol
* C[C@@H]1CC[C@@H]2N[C@]12N, energy change 9 kcal/mol
* CCC/C=C\C(=N)N, energy change 3 kcal/mol
* C=C/C=C(/N)C(C)N, energy change 13 kcal/mol


# C=C(C#N)OC(C)C#CC
* CC=C=C(C)CC(=O)C#N, energy change -15 kcal/mol
* C=C(O)C#N.C=CC#CC, energy change 15 kcal/mol